Calculated reactions (gas phase, electronic energies; relative to separate molecules; from a machine-learned potential)

From C=P.COC(=O)/C=C\C#N
→ COC(=O)C1C=C=NCP1: activation energy 85 ± 3 kJ/mol  ([4+2] cycloaddition)
→ COC(=O)C1C=C=NPC1: activation energy 98 ± 3 kJ/mol  ([4+2] cycloaddition)
→ COC1=CC(C#N)PCO1: activation energy 106 ± 3 kJ/mol  ([4+2] cycloaddition)
→ C=PC(CC#N)C(=O)OC: activation energy 114 ± 3 kJ/mol  (addition)
→ COC(=O)C=C=C=NPC: activation energy 128 ± 3 kJ/mol  (addition)


From C=P.N#C/C=C/C(F)(F)F
→ FC(F)(F)C1C=C=NCP1: activation energy 77 ± 3 kJ/mol  ([4+2] cycloaddition)
→ FC(F)(F)C1C=C=NPC1: activation energy 89 ± 3 kJ/mol  ([4+2] cycloaddition)
→ C=PC(C#N)CC(F)(F)F: activation energy 128 ± 3 kJ/mol  (addition)
→ CPN=C=C=CC(F)(F)F: activation energy 132 ± 3 kJ/mol  (addition)
→ FC(F)(F)C=C=C=NCP: activation energy 176 ± 3 kJ/mol  (addition)


From C=P.N#C/C=C\C(F)F
→ CPC(C#N)C=C(F)F: activation energy 104 ± 3 kJ/mol  (addition)
→ FC(F)C1C=C=NPC1: activation energy 110 ± 3 kJ/mol  ([4+2] cycloaddition)
→ FC(F)C1C=C=NCP1: activation energy 118 ± 3 kJ/mol  ([4+2] cycloaddition)
→ N#CC(C=C(F)F)CP: activation energy 120 ± 3 kJ/mol  (addition)
→ CPN=C=C=CC(F)F: activation energy 136 ± 3 kJ/mol  (addition)


From C=P.CO/C=C\C#N
→ COC1C=C=NCP1: activation energy 115 ± 2 kJ/mol  ([4+2] cycloaddition)
→ C=PC(CC#N)OC: activation energy 147 ± 2 kJ/mol  (addition)
→ C=PC(=N)/C=C\OC: activation energy 161 ± 2 kJ/mol  (addition)
→ CCPC(C#N)C=O: activation energy 265 ± 9 kJ/mol


From C/C=C/C#N.C=P
→ CC1C=C=NCP1: activation energy 89 ± 2 kJ/mol  ([4+2] cycloaddition)
→ C=CC(C#N)CP: activation energy 99 ± 2 kJ/mol  (addition)
→ CC1C=C=NPC1: activation energy 100 ± 2 kJ/mol  ([4+2] cycloaddition)
→ C=PC(C)CC#N: activation energy 116 ± 2 kJ/mol  (addition)
→ CC=C=C=NPC: activation energy 136 ± 2 kJ/mol  (addition)
→ CC=C=C=NCP: activation energy 175 ± 2 kJ/mol  (addition)


From C=P.N#C/C=C\C=O
→ O=CC1C=C=NPC1: activation energy 93 ± 2 kJ/mol  ([4+2] cycloaddition)
→ CPC(C#N)C=C=O: activation energy 112 ± 2 kJ/mol  (addition)
→ N#C[C@@H]1CP[C@@H]1C=O: activation energy 115 ± 9 kJ/mol  ([2+2] cycloaddition)
→ C=PC(C=O)CC#N: activation energy 120 ± 2 kJ/mol  (addition)
→ CPC(=O)/C=C\C#N: activation energy 184 ± 2 kJ/mol  (addition)


From C=P.N#C/C=C/C=O
→ N#CC1C=COPC1: activation energy 49 ± 2 kJ/mol  ([4+2] cycloaddition)


From C=P.N#C/C=C/c1ccccc1
→ N#C[C@@H]1C=C2C=CC=C[C@@H]2PC1: activation energy 71 ± 4 kJ/mol  ([4+2] cycloaddition)
→ C1=CC(c2ccccc2)PCN=1: activation energy 96 ± 4 kJ/mol  ([4+2] cycloaddition)
→ C=PC(=N)/C=C/c1ccccc1: activation energy 155 ± 4 kJ/mol  (addition)
→ PCN=C=C=Cc1ccccc1: activation energy 175 ± 4 kJ/mol  (addition)